Substituent effects on [R]Cc1ccccc1 ([1,5] hydrogen shift), computed (gas phase, no zero-point energy; closed-shell steps only; lowest routes found; ±0.4 kcal/mol)

R = dimethylamino: CN(C)Cc1ccccc1 → CN(C)CC1=C=CC=CC1

| R | barrier relative to R = H (kcal/mol) | reaction energy (kcal/mol) |
|---|---|---|
| fluoromethyl | -2.1 | 75.8 |
| ethyl | -0.7 | 75.9 |
| methyl | -0.6 | 75.9 |
| H | 0.0 | 75.8 |
| dimethylamino | 0.3 | 75.6 |
(R = H: 108.7 kcal/mol)